Calculated reactions (electronic energies, gas phase; reactants and products apart; machine-learned potential, ±0.03 eV)

Br/[CH:1]=C/[OH:2].CNC → Br[CH2:1]C=[O:2].CNC (hydrogen shift, carried by another molecule): broken O2–H3; formed C1–H3; Ea = 0.59 eV, energy change -0.41 eV

---

C[NH:3]C.NC(/C=[CH:1]/O)=[O:2] → C[N:3](C)[CH:1](O)/C=C(/N)[OH:2] (addition): broken N3–H4; formed C1–N3, O2–H4; Ea = 0.40 eV, energy change -0.20 eV

C[NH:3]C.NC(=O)/[CH:1]=[CH:2]/O → C[N:3](C)[CH:2](O)[CH2:1]C(N)=O (addition): broken N3–H4; formed C1–H4, C2–N3; Ea = 1.38 eV, energy change -0.97 eV

C[NH:3]C.O=[C:1](/C=C/O)[NH2:2] → C[N:3](C)[C:1](=O)/C=C/O.[NH3:2] (exchange): broken C1–N2, N3–H4; formed C1–N3, N2–H4; Ea = 2.02 eV, energy change -0.17 eV

---

C[BH:3]C.O/[CH:2]=[CH:1]/C(F)F → C[B:3](C)[CH:2](O)[CH2:1]C(F)F (addition): broken B3–H4; formed C1–H4, C2–B3; Ea = 0.48 eV, energy change -1.29 eV

C[BH:3][CH3:4].O/[CH:2]=[CH:1]/C(F)F → C[BH:3][C@H:1](C(F)F)[C@@H:2](O)[CH3:4] (two become one): broken B3–C4; formed C1–B3, C2–C4; Ea = 0.84 eV, energy change -0.93 eV

C[BH:2]C.O/C=[CH:1]/C(F)F → C[B:2](C)/[C:1](=C\O)C(F)F.[H:3][H:4] (exchange): broken C1–H3, B2–H4; formed C1–B2, H3–H4; Ea = 1.05 eV, energy change -0.18 eV

C[BH:2][CH3:3].O/[CH:1]=C/C(F)F → C[BH:2]/[C:1](O)=C\C(F)F.[CH4:3] (exchange): broken C1–H4, B2–C3; formed C1–B2, H4–C3; Ea = 1.61 eV, energy change -0.21 eV

---

C#C/[CH:1]=[CH:2]/O.C[BH:3]C → C#C[CH:1]([CH2:2]O)[B:3](C)C (addition): broken B3–H4; formed C1–B3, C2–H4; Ea = 0.20 eV, energy change -1.22 eV

C[BH:3]C.O/[CH:1]=C/C#[CH:2] → C[B:3](C)[CH:1](O)C=C=[CH2:2] (addition): broken B3–H4; formed C1–B3, C2–H4; Ea = 1.59 eV, energy change -1.19 eV

---

CO[C:1](/C=C/O)=[O:2].C[BH:3]C → CO[CH:1](/C=C/O)[O:2][B:3](C)C (addition): broken B3–H4; formed C1–H4, O2–B3; Ea = 0.38 eV, energy change -1.34 eV

COC(=O)/[CH:1]=[CH:2]/O.C[BH:3][CH3:4] → COC(=O)[C@H:1]([C@@H:2](O)[CH3:4])[BH:3]C (two become one): broken B3–C4; formed C1–B3, C2–C4; Ea = 0.80 eV, energy change -0.78 eV

COC(=O)/C=[CH:1]/[OH:2].C[BH:3]C → COC(=O)C=[CH2:1].C[B:3](C)[OH:2] (exchange): broken C1–O2, B3–H4; formed C1–H4, O2–B3; Ea = 1.24 eV, energy change -2.05 eV

C[BH:3][CH3:4].C[O:2][C:1](=O)/C=C/O → C[O:2][BH:3]C.O=[C:1](/C=C/O)[CH3:4] (exchange): broken C1–O2, B3–C4; formed C1–C4, O2–B3; Ea = 1.68 eV, energy change -0.94 eV

CB[CH3:3].COC(/C=[CH:1]/O)=[O:2] → CB[CH2:3][CH:1](O)/C=C(/OC)[OH:2] (addition): broken C3–H4; formed C1–C3, O2–H4; Ea = 2.11 eV, energy change 0.28 eV

---

C[BH:3][CH3:4].O[CH:2]=[CH2:1] → C[B:3]([CH2:1][CH2:2]O)[CH3:4] (two become one): broken B3–H5, C4–H6; formed C1–B3, C2–H6, C4–H5; Ea = 0.05 eV, energy change -1.28 eV

C[BH:3]C.O[CH:2]=[CH2:1] → C[B:3](C)[CH:2](O)[CH3:1] (addition): broken B3–H4; formed C1–H4, C2–B3; Ea = 0.31 eV, energy change -1.25 eV

C[BH:4][CH3:3].O[CH:2]=[CH2:1] → C[BH:4][CH2:1][CH:2](O)[CH3:3] (two become one): broken C3–B4; formed C1–B4, C2–C3; Ea = 0.91 eV, energy change -0.94 eV

C[BH:2]C.OC=[CH2:1] → C[B:2](C)/[CH:1]=C/O.[H:3][H:4] (exchange): broken C1–H3, B2–H4; formed C1–B2, H3–H4; Ea = 0.97 eV, energy change -0.27 eV

C[BH:2][CH3:3].OC=[CH2:1] → C[BH:2]/[CH:1]=C/O.[CH4:3] (exchange): broken C1–H4, B2–C3; formed C1–B2, H4–C3; Ea = 1.27 eV, energy change -0.52 eV

C=[CH:1][OH:2].C[BH:3]C → C=[CH2:1].C[B:3](C)[OH:2] (exchange): broken C1–O2, B3–H4; formed C1–H4, O2–B3; Ea = 1.45 eV, energy change -2.11 eV